Easiest reactions found, calculated (electronic energies, gas phase; reactants and products apart; closed-shell steps only)

Reactions of C#CCC=C=C.C#[N+][O-]
  C=C=CCc1ccno1   barrier 53 ± 3 kJ/mol, energy change -343 ± 3 kJ/mol  ([3+2] cycloaddition)
  C#CC/C=C1/C=NOC1   barrier 57 ± 3 kJ/mol, energy change -247 ± 3 kJ/mol  ([3+2] cycloaddition)
  C#CCC1ON=CC1=C   barrier 57 ± 3 kJ/mol, energy change -260 ± 3 kJ/mol  ([3+2] cycloaddition)
  C#CC/C=C1\CC=NO1   barrier 60 ± 3 kJ/mol, energy change -251 ± 3 kJ/mol  ([3+2] cycloaddition)
  C#CCC(C#C)[N+](=C)[O-]   barrier 172 ± 3 kJ/mol, energy change -74 ± 3 kJ/mol  (addition)

---

Reactions of F[C@@H]1O[C@@H]2CN2C1=S
  O=CC/N=C1/SC1F   barrier 120 ± 2 kJ/mol, energy change 10 ± 2 kJ/mol
  F/C=[O+]\[CH-]CN=C=S   barrier 182 ± 3 kJ/mol, energy change 159 ± 3 kJ/mol
  FC1=C(S)N2CC2O1   barrier 318 ± 2 kJ/mol, energy change 56 ± 2 kJ/mol  ([1,3] hydrogen shift)

---

Reactions of CCC(C)(C)B(C)C=N
  CCC(C)(C)[BH-](C)C#[NH+]   barrier 74 ± 3 kJ/mol, energy change 38 ± 3 kJ/mol  ([1,2] hydrogen shift)
  CBC=N.CC=C(C)C   barrier 112 ± 3 kJ/mol, energy change 121 ± 3 kJ/mol
  C=C(C)CC.CBC=N   barrier 126 ± 3 kJ/mol, energy change 126 ± 3 kJ/mol
  CCC(C)(C)C1NB1C   barrier 247 ± 3 kJ/mol, energy change -37 ± 3 kJ/mol
  CB1C(N)CCC1(C)C   barrier 348 ± 3 kJ/mol, energy change -46 ± 3 kJ/mol

---

Reactions of C=C=CCN.CS
  C=C/C=C/N.CS   barrier 151 ± 9 kJ/mol, energy change -83 ± 2 kJ/mol
  CS/C(C)=C\CN   barrier 201 ± 2 kJ/mol, energy change -154 ± 2 kJ/mol  (addition)

---

Reactions of C=CC(Cl)SC.CC1(C=S)CO1
  CS/C(Cl)=C/CSCC1(C)CO1   barrier 90 ± 4 kJ/mol, energy change -106 ± 4 kJ/mol  (addition)
  CS[C@@H](Cl)[C@H](C)C[C@]1(C=S)CO1   barrier 381 ± 4 kJ/mol, energy change -105 ± 4 kJ/mol  (addition)

---

Reactions of COCC(O)Cc1ccccc1
  COC[C@@H]1C[C@]2(C=CC=CC2)O1   barrier 345 ± 2 kJ/mol, energy change 175 ± 2 kJ/mol
  COCC=O.Cc1ccccc1   barrier 369 ± 2 kJ/mol, energy change 76 ± 2 kJ/mol
  COC.O=CCc1ccccc1   barrier 429 ± 2 kJ/mol, energy change 77 ± 2 kJ/mol